Calculated reactions (gas phase, no zero-point energy; machine-learned potential, ±0.6 kcal/mol)

reaction, barrier (kcal/mol)
CSC(O)(F)CCO>>CSC(=O)CCO.F  27
CSC(O)(F)CCO>>CS.O=C(F)CCO  44
CSC(O)(F)CCO>>CS/C(O)=C/CO.F  45
CSC(O)(F)CCO>>C=CC(O)(F)SC.O  68
CSC(O)(F)CCO>>CS.OC/C=C(/O)F  70